Addition: 5 computed examples (gas phase, no zero-point energy; relative to separate molecules; closed-shell steps only; ±4 kJ/mol)

barrier, reaction energy in kJ/mol
F/C=C1\C=CS1.NC(F)OC=O>>O=CO[C@@H](F)N[C@H]1C/C(=C\F)S1  208  -99
OC(O)=CC=S.SC=C1COC1>>OC(O)C(C=S)C1(C=S)COC1  187  -6
ClC#CCCBr.OCC1=NOC1>>OCC1=CON1/C(=C/Cl)CCBr  169  -125
O=CC=C=S.OC1C=C(Br)C1>>OC1=C[C@@](Br)([C@@H](O)C=C=S)C1  182  -82
C=C(N)NO.CC(=N)C(P)S>>C[C@@](N)(C/C(N)=N/O)[C@H](P)S  67  -153